Calculated relative energies of isomers, kcal/mol (gas phase, electronic energies; best shapes found; from a machine-learned potential, ±2 kcal/mol)

isomer,energy
O=C1N=C=C(F)C1=C=S,0.0
O=C=[N+]=C=C(F)C#C[S-],6.8
FC1=C=NC2=C1C(=S)O2,40.5